Calculated reactions and barriers (gas phase, no zero-point energy; relative to separate molecules; ±0.9 kcal/mol)

reactant: CN(C)/[CH:2]=[CH:1]/C1CO1.c1c[cH:3][nH:4]c1
product: CN(C)[C@H:2]([CH2:1][C@@H]1CO1)[C@H:3]1C=CC=[N:4]1
bonds: broken N4–H5; formed C1–H5, C2–C3
barrier: 30.6 kcal/mol
reaction energy: -2.5 kcal/mol